Calculated reactions, lowest barriers found (electronic energies, gas phase; reactants and products apart; closed-shell steps only; machine-learned potential)

**C#C/C(CN)=C(/O)S**

| product | reaction energy (eV) | barrier (eV) | kind |
|---|---|---|---|
| C=C=C(CN)C(O)=S | -0.44 ± 0.02 | 1.48 ± 0.02 | [1,5] hydrogen shift |
| C#C/C(C[NH3+])=C(/O)[S-] | 0.88 ± 0.02 | 2.07 ± 0.02 | [1,5] hydrogen shift |
| C#CC(=C=S)CN.O | 0.99 ± 0.02 | 2.18 ± 0.02 | loss of water |
| O/C([S-])=C1/C=C[NH2+]C1 | -0.10 ± 0.02 | 2.22 ± 0.09 |  |
| C#CC(=C=O)CN.S | 0.93 ± 0.02 | 2.41 ± 0.03 | loss of hydrogen sulfide |
| C=C=C=C(O)S.C=N | 1.72 ± 0.02 | 2.82 ± 0.02 |  |


**CC1=C(C)N(C)CCC1F**

| product | reaction energy (eV) | barrier (eV) | kind |
|---|---|---|---|
| CC1=CCCN(C)C1(C)F | -0.10 ± 0.03 | 1.72 ± 0.03 | [1,3] shift of a group |
| C/N=C(C)/C(C)=C\F.C=C | 1.78 ± 0.03 | 2.99 ± 0.03 | retro-[4+2] cycloaddition |


**CC([SiH3])OS(C)(=O)=O**

| product | reaction energy (eV) | barrier (eV) | kind |
|---|---|---|---|
| CC[SiH2]OS(C)(=O)=O | -1.95 ± 0.02 | 1.27 ± 0.02 |  |
| C=C[SiH3].CS(=O)(=O)O | 0.59 ± 0.02 | 1.72 ± 0.03 |  |
| CC1OS1(C)(=O)O[SiH3] | 1.31 ± 0.03 | 2.18 ± 0.02 |  |
| CC=[SiH2].CS(=O)(=O)O | 1.37 ± 0.02 | 2.58 ± 0.03 |  |
| C=S(=O)(O)OC(C)[SiH3] | 2.11 ± 0.02 | 3.04 ± 0.02 | [1,3] hydrogen shift |
| CC1([SiH3])OS1(C)(=O)O | 2.36 ± 0.02 | 3.28 ± 0.02 |  |


**C=C(Cl)C(=O)C/C=N/C**

| product | reaction energy (eV) | barrier (eV) | kind |
|---|---|---|---|
| C[N+]1=CCC([O-])=C(Cl)C1 | 1.00 ± 0.03 | 1.24 ± 0.03 | ring closure (ring of 6) |
| C=C(Cl)C(=O)/C=C\NC | -0.43 ± 0.03 | 2.37 ± 0.03 | [1,3] hydrogen shift |
| C=C(Cl)C(=O)/C=C/NC | -0.25 ± 0.03 | 2.39 ± 0.03 | [1,3] hydrogen shift |
| C=N[C@H]1C[C@@]1(O)C(=C)Cl | 0.94 ± 0.03 | 2.95 ± 0.03 |  |
| C#CC(=O)C/C=N/C.Cl | 1.45 ± 0.03 | 3.57 ± 0.03 | loss of hydrogen chloride |


**C=C(O)/C(C)=C(/P)CCO**

| product | reaction energy (eV) | barrier (eV) | kind |
|---|---|---|---|
| C/C(O)=C(/C)C(=P)CCO | -0.07 ± 0.03 | 2.61 ± 0.03 | [1,5] hydrogen shift |
| C=C(O)/C(C)=C(\C)P.C=O | 0.81 ± 0.03 | 4.00 ± 0.03 | loss of formaldehyde |


**NC(=S)OC=S.O=NC1=C(F)C1**

| product | reaction energy (eV) | barrier (eV) | kind |
|---|---|---|---|
| NC(=S)O[C@H]1SON=C2C[C@]21F | -1.91 ± 0.04 | 0.51 ± 0.04 | [4+2] cycloaddition |
| NC(=S)OCSC1(N=O)C=C1F | -1.24 ± 0.04 | 0.61 ± 0.04 | addition |
| NC(=S)OCSC1(F)C=C1N=O | -1.20 ± 0.09 | 0.62 ± 0.10 | addition |
| N=C(OC=S)S[C@]1(N=O)C[C@H]1F | -1.89 ± 0.04 | 0.67 ± 0.04 | addition |
| O/N=C1/CC1(F)NC(=S)OC=S | -2.37 ± 0.04 | 0.67 ± 0.04 | addition |


**CC(=S)SN**

| product | reaction energy (eV) | barrier (eV) | kind |
|---|---|---|---|
| C=C(S)SN | 0.60 ± 0.02 | 2.64 ± 0.02 | [1,3] hydrogen shift |
| C=C=S.NS | 1.74 ± 0.02 | 3.26 ± 0.02 |  |
| C.[NH+]#S#C[S-] | 2.66 ± 0.09 | 3.71 ± 0.02 | loss of methane |


**COC(C)(CN)N=S**

| product | reaction energy (eV) | barrier (eV) | kind |
|---|---|---|---|
| C=N.CO/C(C)=N/S | -0.14 ± 0.09 | 1.03 ± 0.09 |  |
| C/C(CN)=N\S.C=O | -0.24 ± 0.09 | 1.38 ± 0.09 | loss of formaldehyde |
| C/C(CN)=N/S.C=O | -0.17 ± 0.09 | 1.43 ± 0.09 | loss of formaldehyde |
| COC1(C)CNSN1 | -0.88 ± 0.09 | 1.55 ± 0.09 |  |
| COC(C)(C=[NH2+])N[S-] | 0.14 ± 0.09 | 1.67 ± 0.09 | [1,3] hydrogen shift |